Isomers, calculated energies in kJ/mol (gas phase, no zero-point energy; best shapes found; ±3 kJ/mol)

| isomer | energy |
|---|---|
| N#CC(CC=O)C(=N)/C=C/F | 0 |
| N#C[C@H](CC=O)C1=N[C@H]1CF | 94 |
| N#CC(C#[N+][CH-]CF)CC=O | 147 |

---

| isomer | energy |
|---|---|
| CC(CN)P1CCOC=C1S | 0 |
| CC(CN)P1CCOCC1=S | 5 |
| C=C(S)P(CC=O)C(C)CN | 28 |
| C=CP(C(=S)CO)C(C)CN | 61 |

---

| isomer | energy |
|---|---|
| CO[C@]1(C)C[C@H](C)N=CC1=N | 0 |
| CC[C@H]1N=CC(=N)[C@@]1(C)OC | 15 |
| CC[C@H]1N=CC(=N)[C@]1(C)OC | 19 |
| C/C=C/C(C)(OC)C(=N)C=N | 74 |

---

| isomer | energy |
|---|---|
| C=Cc1ccc(C(=O)O)o1 | 0 |
| C=C=C/C=C\C(=O)C(=O)O | 146 |
| O=C(O)C12C=CC(=CC1)O2 | 327 |

---

| isomer | energy |
|---|---|
| C=C(CCC)/N=C(\C)N | 0 |
| C=C(N)/N=C(\C)CCC | 26 |
| C=C([NH3+])[N-]C(=C)CCC | 208 |

---

| isomer | energy |
|---|---|
| C=CCCC(=O)OCN(C)C | 0 |
| CN(C)COC1(O)CC=CC1 | 47 |
| C=CC/C=C(/O)OCN(C)C | 128 |